Computed reactions, easiest found (gas phase, no zero-point energy; machine-learned potential)

Reactions of C[C@@]12NC=C1[C@H](S)[C@@]2(C)N
→ CC1=C(C=N)[C@H](S)[C@@]1(C)N: Ea = 19.7 ± 0.7 kcal/mol   ΔE = -37.9 ± 0.7 kcal/mol
→ C=C(N)C1(C)NC=C1CS: Ea = 52.4 ± 0.8 kcal/mol   ΔE = -26.3 ± 0.7 kcal/mol

Reactions of ClC[C@@H]1C2=NCN[C@@H]21
→ ClC/C=C1/C=[NH+]C[N-]1: Ea = 3.4 ± 0.6 kcal/mol   ΔE = -23.1 ± 2.1 kcal/mol
→ [C-]#[N+]CN/C=C\CCl: Ea = 15.2 ± 0.6 kcal/mol   ΔE = -31.2 ± 0.6 kcal/mol